[1,3] shift of a group, calculated barrier and reaction energy (gas phase, no zero-point energy; closed-shell steps only)

(barrier, reaction energy; kcal/mol)
- CC(O)C#COCN → CC=C=C(O)OCN: 61.6 ± 0.6, -10.1 ± 0.6
- BN(CC)C(=C=O)C1CCC1 → B/N=C(/C(=O)CC)C1CCC1: 80.7 ± 0.8, -14.7 ± 0.8
- C=NO/C(C)=C(/C)O → C=NC(C)(O)C(C)=O: 17.8 ± 2.1, -44.9 ± 0.6
- C=N/C(=C/C)NOCF → C=NC(=N)C(C)OCF: 36.5 ± 2.1, -40.5 ± 0.6
- COc1[nH]ccc1C → CC1(C)C=CNC1=O: 46.0 ± 2.1, -22.8 ± 0.6
- C=CC(=O)C#N → N#CCC=C=O: 71.1 ± 2.1, -0.2 ± 0.4
- CNC1=C2C(=O)CCC12 → CNC12C=C1C(=O)CC2: 62.8 ± 0.6, 12.7 ± 0.6
- NC1(N)C=CCN1C1=CC1 → NC1(N)C=CCC2CC2=N1: 69.3 ± 2.1, -12.7 ± 0.7
- C/N=C(/OCC(N)=O)C(C)O → CC(O)C(=O)N(C)CC(N)=O: 53.6 ± 0.8, -20.8 ± 0.8
- CC=C=C(Br)CBr → C=C(Br)/C(Br)=C/C: 45.0 ± 2.1, -11.8 ± 0.5